CS(=O)C1=CC(=O)C=CC1=O with 6 partners: lowest computed barriers found (gas phase, electronic energies; relative to separate molecules; from a machine-learned potential, ±4 kJ/mol)

methylborane: CBC1(S(C)=O)CC(=O)C=CC1=O, barrier 1 kJ/mol, ΔE -131 kJ/mol
hydrazine: CS(=O)C1=C([O-])C=CC(=O)C1[NH2+]N, barrier 24 kJ/mol, ΔE -8 kJ/mol
methyl azide: CN1N=NC2(S(C)=O)C(=O)C=CC(=O)C12, barrier 49 kJ/mol, ΔE -85 kJ/mol
hydrogen bromide: CS(=O)C1=CC(O)(Br)C=CC1=O, barrier 72 kJ/mol, ΔE -31 kJ/mol
phosphaethene: C[S+]1OPCC2C(=O)C=CC([O-])=C21, barrier 76 kJ/mol, ΔE -122 kJ/mol
hydrogen sulfide: C[S+](O)C1=C([O-])C=CC(=O)C1S, barrier 82 kJ/mol, ΔE 3 kJ/mol